Calculated reaction path (gas phase, no zero-point energy; machine-learned potential, ±0.02 eV)

CCC/C(O)=C1\NO1 → CCCC(=O)C(=N)O

Reactant (Å):
C 0.87 -1.94 -1.58
C 0.05 -0.71 -1.21
C 0.01 -0.48 0.30
C -0.78 0.73 0.67
O -2.10 0.67 0.30
C -0.27 1.76 1.31
N 0.85 2.41 1.83
O -0.60 2.98 1.78
H 0.45 -2.84 -1.12
H 0.88 -2.09 -2.66
H 1.90 -1.84 -1.24
H -0.97 -0.81 -1.58
H 0.48 0.18 -1.69
H 1.02 -0.37 0.69
H -0.43 -1.36 0.78
H -2.53 1.50 0.53
H 0.93 2.14 2.81

Transition state (Å), 0.41 eV above it:
C 0.86 -1.91 -1.61
C 0.05 -0.68 -1.23
C 0.05 -0.46 0.28
C -0.77 0.71 0.69
O -2.08 0.67 0.31
C -0.28 1.76 1.36
N 0.94 2.16 1.87
O -0.76 2.94 1.75
H 0.45 -2.81 -1.15
H 0.87 -2.06 -2.69
H 1.90 -1.81 -1.28
H -0.98 -0.79 -1.57
H 0.46 0.21 -1.71
H 1.07 -0.31 0.64
H -0.34 -1.36 0.78
H -2.50 1.50 0.55
H 0.82 2.20 2.88

Product (Å), at -3.60 eV:
C 0.96 -1.93 -1.64
C 0.09 -0.74 -1.30
C 0.07 -0.48 0.20
C -0.87 0.63 0.57
O -2.00 0.73 0.13
C -0.42 1.71 1.54
N 0.75 1.70 2.02
O -1.38 2.61 1.80
H 0.58 -2.84 -1.18
H 1.00 -2.10 -2.72
H 1.98 -1.79 -1.29
H -0.93 -0.90 -1.65
H 0.46 0.15 -1.81
H 1.06 -0.25 0.59
H -0.29 -1.37 0.72
H -2.15 2.35 1.27
H 0.88 2.49 2.64

Changing bonds at start, saddle and product (Å; atoms numbered as listed): O5–H16 0.96, 0.96, 1.99; N7–O8 1.56, 1.88, 2.32; O8–H16 2.74, 2.56, 0.97


O=C1[C@@H](O)NS[C@H]1O → NSC(O)C(=O)C=O

Reactant (Å):
O -0.19 -1.80 0.77
C -0.06 -0.81 0.09
C -1.19 0.14 -0.33
O -2.23 0.16 0.59
N -0.55 1.44 -0.53
S 0.95 1.48 0.30
C 1.31 -0.25 -0.24
O 2.31 -0.89 0.45
H -1.63 -0.19 -1.28
H -1.87 0.31 1.46
H -0.43 1.66 -1.51
H 1.52 -0.23 -1.31
H 1.88 -1.53 1.03

Transition state (Å), 1.93 eV above it:
O -0.34 0.96 -1.85
C -0.32 0.31 -0.84
C 0.55 -0.92 -0.57
O 1.80 -0.94 -1.03
N 0.90 -0.76 0.95
S 0.26 0.72 1.66
C -1.09 0.78 0.39
O -1.61 2.04 0.24
H -0.06 -1.83 -0.70
H 1.94 -0.75 0.35
H 0.70 -1.58 1.52
H -1.87 0.07 0.69
H -1.26 2.38 -0.60

Product (Å), at +0.36 eV:
O -0.23 1.28 -1.90
C -0.26 0.42 -1.05
C 0.43 -0.93 -1.29
O 1.50 -1.00 -1.82
N 0.91 -0.80 1.53
S 0.35 0.82 1.55
C -0.96 0.66 0.26
O -1.68 1.84 0.23
H -0.13 -1.82 -0.96
H 1.89 -0.84 1.29
H 0.75 -1.25 2.42
H -1.59 -0.19 0.54
H -1.38 2.31 -0.56

Changing bonds at start, saddle and product (Å; atoms numbered as listed): C3–N5 1.46, 1.57, 2.86; O4–H10 0.96, 1.40, 3.13; N5–H10 2.64, 1.20, 1.01